Computed activation energies (gas phase, no zero-point energy; relative to separate molecules; from a machine-learned potential)

Start: C#CC(S)PO.CN1N=C1N

| product | barrier (eV) | kind |
|---|---|---|
| C=C(C(S)PO)N1C(=N)N1C | 1.63 ± 0.03 | addition |
| CN1C(=N)N1/C=C/C(S)PO | 1.75 ± 0.03 | addition |

---

Start: BrC/C=C/CBr

| product | barrier (eV) | kind |
|---|---|---|
| C=CC(Br)CBr | 1.95 ± 0.09 | [1,3] shift of a group |
| Br.C=C/C=C/Br | 2.41 ± 0.02 | loss of hydrogen bromide |
| Br.C=C/C=C\Br | 2.42 ± 0.02 | loss of hydrogen bromide |
| Br/C=C/CCBr | 3.47 ± 0.02 | [1,3] hydrogen shift |

---

Start: C=C1C(=S)NCC1N

| product | barrier (eV) | kind |
|---|---|---|
| C=C1C(S)=NCC1N | 1.85 ± 0.02 | [1,3] hydrogen shift |
| C=C1C=CNC1=S.N | 2.84 ± 0.03 | loss of ammonia |
| C[C@]12N[C@H]1CNC2=S | 3.33 ± 0.02 |  |
| CC1=C([S-])[NH+]=CC1N | 3.56 ± 0.03 | [1,4] hydrogen shift |
| C=C1C(=S)[NH2+]C[C-]1N | 3.65 ± 0.03 | hydrogen shift |
| C=C(C=S)C(N)C=N | 4.01 ± 0.03 |  |
| C=C(C=N)C(=S)NC | 4.43 ± 0.02 |  |

---

Start: C=C(C)C1=C=CNCC1=C

| product | barrier (eV) | kind |
|---|---|---|
| C=C1CNC=C2CC(C)=C12 | 1.06 ± 0.03 | ring closure (ring of 4) |
| C=C(C)C1=C2C=NCC21C | 2.91 ± 0.03 |  |
| C=C(C)C1=CC=NCC1=C | 3.63 ± 0.03 | [1,3] hydrogen shift |